Substituent effects on [R]C(CO)CN(C)C (loss of water), calculated (gas phase, no zero-point energy; products apart; closed-shell steps only; lowest routes found; ±0.6 kcal/mol)

R = chloro: CN(C)CC(Cl)CO → C=C(Cl)CN(C)C.O

| R | barrier (kcal/mol) | reaction energy (kcal/mol) |
|---|---|---|
| H | 70.5 | 11.2 |
| isopropyl | 72.3 | 10.0 |
| oxiranyl | 73.7 | 12.9 |
| chloro | 75.4 | 13.0 |
| methoxy | 77.0 | 7.1 |